Easiest reactions found, calculated (electronic energies, gas phase; reactants and products apart)

CC(=S)CN(C)C
→ C[C@@H]1S[C@@H]1N(C)C: energy change -0.4 ± 0.5 kcal/mol   barrier 43.0 ± 0.5 kcal/mol
→ C=C(C)S.C=NC: energy change 17.8 ± 0.5 kcal/mol   barrier 51.1 ± 0.5 kcal/mol
→ C/C(S)=C\N(C)C: energy change 3.1 ± 0.5 kcal/mol   barrier 54.4 ± 0.5 kcal/mol
→ C=C(S)CN(C)C: energy change 1.9 ± 0.5 kcal/mol   barrier 59.0 ± 0.5 kcal/mol

CC1=C(C)SNC(C)O1
→ CC(=O)C(C)=S.CC=N: energy change 14.7 ± 0.6 kcal/mol   barrier 28.3 ± 0.7 kcal/mol
→ C/C=N\SC(C)C(C)=O: energy change 0.3 ± 0.6 kcal/mol   barrier 49.9 ± 0.6 kcal/mol
→ C=CNS/C(C)=C(/C)O: energy change 13.0 ± 0.6 kcal/mol   barrier 54.3 ± 0.6 kcal/mol
→ CC(=N)OC(C)C(C)=S: energy change -4.4 ± 0.6 kcal/mol   barrier 70.4 ± 0.7 kcal/mol

CC1=C2NN(C)C=C2C1
→ C/N=C/[C@@]12C[C@@]1(C)C2=N: energy change -14.7 ± 0.7 kcal/mol   barrier 31.5 ± 2.1 kcal/mol
→ C=C(C)C1=C=CN(C)N1: energy change -1.4 ± 0.6 kcal/mol   barrier 37.2 ± 0.6 kcal/mol

CC1(C)N=N1.N/N=C(/O)CCl
→ CC1(C)NN1N(N)C(=O)CCl: energy change -4.1 ± 0.8 kcal/mol   barrier 26.8 ± 0.8 kcal/mol

C#CC(O)(SCC)C(=C)Cl
→ C=C=C(O)C(=C)Cl.CC=S: energy change 14.7 ± 0.7 kcal/mol   barrier 37.6 ± 0.7 kcal/mol
→ C#CC(=O)C(=C)Cl.CCS: energy change 9.2 ± 0.7 kcal/mol   barrier 43.0 ± 0.7 kcal/mol
→ C#C.C=C(Cl)C(=O)SCC: energy change 1.3 ± 0.7 kcal/mol   barrier 67.3 ± 0.7 kcal/mol
→ C#C[C@@]1(SCC)O[C@]1(C)Cl: energy change 4.2 ± 0.7 kcal/mol   barrier 72.3 ± 0.7 kcal/mol
→ C=C(Cl)C1(SCC)OC1=C: energy change 0.8 ± 0.7 kcal/mol   barrier 75.6 ± 0.7 kcal/mol
→ C#CCl.C=C=C(O)SCC: energy change 42.0 ± 0.7 kcal/mol   barrier 77.0 ± 0.7 kcal/mol

CC#CN1N[C@@H]2CN[C@H]1C2
→ CC=C=NNC1CC=NC1: energy change -11.6 ± 0.7 kcal/mol   barrier 31.1 ± 0.7 kcal/mol
→ C/C=[C-]/[N+]1=N[C@@H]2CN[C@H]1C2: energy change 11.7 ± 0.7 kcal/mol   barrier 55.2 ± 0.7 kcal/mol
→ CC#CN1[NH2+][C@H]2[CH-][C@@H]1NC2: energy change 72.8 ± 0.7 kcal/mol   barrier 80.1 ± 0.7 kcal/mol
→ C#CC.C1N[C@H]2C[C@@H]1N=N2: energy change 12.2 ± 0.7 kcal/mol   barrier 82.8 ± 0.8 kcal/mol